Computed reactions, easiest found (gas phase, no zero-point energy; reactants and products apart; closed-shell steps only)

reactant: C=P.CC(C)(C)C[Si](C)(C)Cl
product: CC(C)(C)C[Si](C)(C)CPCl
barrier: 41 ± 1 kcal/mol
reaction energy: -13 ± 1 kcal/mol

reactant: C=P.CC(C)(C)C[Si](C)(C)Cl
product: CPC[Si](C)(Cl)CC(C)(C)C
barrier: 69 ± 1 kcal/mol
reaction energy: -29 ± 1 kcal/mol

reactant: C=P.CC(C)(C)C[Si](C)(C)Cl
product: CC(C)(CCP)C[Si](C)(C)Cl
barrier: 69 ± 1 kcal/mol
reaction energy: -23 ± 1 kcal/mol

* * *

reactant: C=P.C[Si](C)(Cl)COc1ccccc1
product: C[Si](C)(Cl)COC1=C[C@H]2C=C[C@@H]1PC2
barrier: 20 ± 1 kcal/mol
reaction energy: -5 ± 1 kcal/mol

* * *

reactant: C=P.CN(C)C[Si](C)(C)Cl
product: CN(C)PCC[Si](C)(C)Cl
barrier: 53 ± 2 kcal/mol
reaction energy: -39 ± 1 kcal/mol

reactant: C=P.CN(C)C[Si](C)(C)Cl
product: CCPN(C)C[Si](C)(C)Cl
barrier: 61 ± 1 kcal/mol
reaction energy: -36 ± 1 kcal/mol

reactant: C=P.CN(C)C[Si](C)(C)Cl
product: CN(C)C[Si](C)(Cl)CCP
barrier: 67 ± 1 kcal/mol
reaction energy: -22 ± 1 kcal/mol

reactant: C=P.CN(C)C[Si](C)(C)Cl
product: CN(C)C.C[Si](C)(Cl)C=P
barrier: 75 ± 1 kcal/mol
reaction energy: -6 ± 1 kcal/mol

* * *

reactant: C=P.C[Si](C)(Cl)CC(=O)O
product: CPOC(=O)C[Si](C)(C)Cl
barrier: 12 ± 1 kcal/mol
reaction energy: -33 ± 1 kcal/mol

reactant: C=P.C[Si](C)(Cl)CC(=O)O
product: C=POC(O)C[Si](C)(C)Cl
barrier: 49 ± 1 kcal/mol
reaction energy: -9 ± 1 kcal/mol

reactant: C=P.C[Si](C)(Cl)CC(=O)O
product: C=[PH](O)C(=O)C[Si](C)(C)Cl
barrier: 52 ± 1 kcal/mol
reaction energy: 2 ± 1 kcal/mol

* * *

reactant: C=P.C[Si](C)(Cl)C[SiH3]
product: CP[SiH2]C[Si](C)(C)Cl
barrier: 33 ± 1 kcal/mol
reaction energy: -39 ± 1 kcal/mol

reactant: C=P.C[Si](C)(Cl)C[SiH3]
product: C[Si](C)(C[SiH3])CPCl
barrier: 49 ± 1 kcal/mol
reaction energy: -13 ± 1 kcal/mol

reactant: C=P.C[Si](C)(Cl)C[SiH3]
product: C[Si](C)(Cl)C[SiH2]CP
barrier: 50 ± 1 kcal/mol
reaction energy: -35 ± 1 kcal/mol

reactant: C=P.C[Si](C)(Cl)C[SiH3]
product: C=PCl.C[SiH](C)C[SiH3]
barrier: 55 ± 1 kcal/mol
reaction energy: 20 ± 1 kcal/mol

reactant: C=P.C[Si](C)(Cl)C[SiH3]
product: C[Si](C)(Cl)CPC[SiH3]
barrier: 63 ± 1 kcal/mol
reaction energy: -27 ± 1 kcal/mol

reactant: C=P.C[Si](C)(Cl)C[SiH3]
product: C[Si](C)(Cl)C([SiH3])CP
barrier: 64 ± 1 kcal/mol
reaction energy: -19 ± 1 kcal/mol

reactant: C=P.C[Si](C)(Cl)C[SiH3]
product: CPC([SiH3])[Si](C)(C)Cl
barrier: 65 ± 1 kcal/mol
reaction energy: -30 ± 1 kcal/mol

reactant: C=P.C[Si](C)(Cl)C[SiH3]
product: C[Si](Cl)(C[SiH3])CCP
barrier: 68 ± 1 kcal/mol
reaction energy: -21 ± 1 kcal/mol

* * *

reactant: C=P.C[Si](C)(Cl)CC(F)F
product: C[Si](C)(CPCl)CC(F)F
barrier: 39 ± 1 kcal/mol
reaction energy: -13 ± 1 kcal/mol

reactant: C=P.C[Si](C)(Cl)CC(F)F
product: C=[PH](C)[Si](C)(Cl)CC(F)F
barrier: 49 ± 1 kcal/mol
reaction energy: 11 ± 1 kcal/mol

reactant: C=P.C[Si](C)(Cl)CC(F)F
product: CPC[Si](C)(Cl)CC(F)F
barrier: 61 ± 1 kcal/mol
reaction energy: -28 ± 1 kcal/mol

reactant: C=P.C[Si](C)(Cl)CC(F)F
product: C[Si](C)(Cl)CC(F)CPF
barrier: 62 ± 2 kcal/mol
reaction energy: -41 ± 1 kcal/mol

reactant: C=P.C[Si](C)(Cl)CC(F)F
product: CPC(C(F)F)[Si](C)(C)Cl
barrier: 68 ± 1 kcal/mol
reaction energy: -28 ± 1 kcal/mol

* * *

reactant: C=P.C[Si](C)(Cl)CC1CO1
product: C[Si](C)(Cl)CC1COPC1
barrier: 32 ± 2 kcal/mol
reaction energy: -63 ± 1 kcal/mol

reactant: C=P.C[Si](C)(Cl)CC1CO1
product: C[Si](C)(Cl)CC1(CP)CO1
barrier: 65 ± 1 kcal/mol
reaction energy: -27 ± 1 kcal/mol

reactant: C=P.C[Si](C)(Cl)CC1CO1
product: CPC[Si@](C)(Cl)C[C@H]1CO1
barrier: 67 ± 1 kcal/mol
reaction energy: -28 ± 1 kcal/mol

* * *

reactant: C=P.CP(C)C[Si](C)(C)Cl
product: CP(C)C[Si](C)(C)CPCl
barrier: 40 ± 1 kcal/mol
reaction energy: -13 ± 1 kcal/mol

reactant: C=P.CP(C)C[Si](C)(C)Cl
product: CP(C)C[Si](C)(C)PCCl
barrier: 49 ± 1 kcal/mol
reaction energy: 5 ± 1 kcal/mol

reactant: C=P.CP(C)C[Si](C)(C)Cl
product: CPC[Si](C)(Cl)CP(C)C
barrier: 67 ± 1 kcal/mol
reaction energy: -29 ± 1 kcal/mol

reactant: C=P.CP(C)C[Si](C)(C)Cl
product: CPC(P(C)C)[Si](C)(C)Cl
barrier: 68 ± 1 kcal/mol
reaction energy: -28 ± 1 kcal/mol

* * *

reactant: C=P.C[Si](C)(Cl)CB(O)O
product: CPOB(O)C[Si](C)(C)Cl
barrier: 34 ± 1 kcal/mol
reaction energy: -34 ± 1 kcal/mol

reactant: C=P.C[Si](C)(Cl)CB(O)O
product: C[Si](C)(CPCl)CB(O)O
barrier: 44 ± 1 kcal/mol
reaction energy: -13 ± 1 kcal/mol

reactant: C=P.C[Si](C)(Cl)CB(O)O
product: C[Si](C)(Cl)CB(O)OCP
barrier: 52 ± 1 kcal/mol
reaction energy: -8 ± 1 kcal/mol

reactant: C=P.C[Si](C)(Cl)CB(O)O
product: CB(O)O.C[Si](C)(Cl)C=P
barrier: 77 ± 1 kcal/mol
reaction energy: 3 ± 1 kcal/mol

reactant: C=P.C[Si](C)(Cl)CB(O)O
product: C=PC(B(O)O)[Si](C)(C)Cl.[H][H]
barrier: 84 ± 1 kcal/mol
reaction energy: 10 ± 1 kcal/mol

* * *

reactant: C[Si](C)(Cl)CCN.P
product: C[Si](C)(Cl)CCNP.[H][H]
barrier: 63 ± 1 kcal/mol
reaction energy: 9 ± 1 kcal/mol

* * *

reactant: COC(=O)C[Si](C)(C)Cl.P
product: COC(O)(P)C[Si](C)(C)Cl
barrier: 61 ± 1 kcal/mol
reaction energy: 10 ± 1 kcal/mol

reactant: COC(=O)C[Si](C)(C)Cl.P
product: COC(C[Si](C)(C)Cl)OP
barrier: 69 ± 1 kcal/mol
reaction energy: 2 ± 1 kcal/mol

reactant: COC(=O)C[Si](C)(C)Cl.P
product: COP.C[Si](C)(Cl)CC=O
barrier: 74 ± 1 kcal/mol
reaction energy: 12 ± 1 kcal/mol

reactant: COC(=O)C[Si](C)(C)Cl.P
product: COC(=O)P.C[Si](C)(C)Cl
barrier: 92 ± 1 kcal/mol
reaction energy: 3 ± 1 kcal/mol

* * *

reactant: C[Si](C)(C)C[Si](C)(C)Cl.P
product: C.C[Si](C)(P)C[Si](C)(C)Cl
barrier: 70 ± 1 kcal/mol
reaction energy: -7 ± 1 kcal/mol